Loss of ethanol: 12 computed examples (gas phase, electronic energies; products apart; closed-shell steps only)

barrier, reaction energy in kcal/mol
- C=CC(O)(OCC)C(=C)C#N → C=CC(=O)C(=C)C#N.CCO: 42.4 ± 0.8, 9.3 ± 0.8
- C=C=C=C(Br)C(O)(Cl)OCC → C=C=C=C(Br)C(=O)Cl.CCO: 44.3 ± 0.8, 6.7 ± 0.8
- CCOCC(O)S → CCO.O=CCS: 55.1 ± 0.5, 7.9 ± 0.5
- CCOC(C)(C=N)N[SiH3] → C/C(C=N)=N/[SiH3].CCO: 55.8 ± 0.6, 18.2 ± 0.6
- CCSC1=C(SO)C1 → CCO.S=C1CC1=S: 62.9 ± 0.6, 13.6 ± 0.6
- CCOCC(O)S → C=C(O)S.CCO: 74.4 ± 0.5, 14.0 ± 0.5
- O=C(O)CCC(=O)CCO → CCO.O=C1CCC(=O)O1: 76.7 ± 0.4, 8.2 ± 0.4
- CC(C)CC(=O)CCO → CC(C)C=C=O.CCO: 87.9 ± 0.4, 31.1 ± 0.4
- CP(C)CC(=O)CCO → CCO.CP(C)C=C=O: 90.8 ± 0.6, 23.3 ± 0.6
- O=C(CCO)COC(F)(F)F → CCO.O=C=COC(F)(F)F: 91.5 ± 0.8, 43.1 ± 0.8
- CC(=O)NCC(=O)CCO → CCO.Cc1[nH+]cc([O-])o1: 91.8 ± 0.7, 35.9 ± 0.7
- O=C(CCO)CB(O)O → CCO.O=C=CB(O)O: 95.0 ± 0.6, 21.1 ± 0.6